Lowest calculated barriers found (gas phase, electronic energies; products apart; from a machine-learned potential)

{
  "reactant": "CNCC1(F)CS1",
  "reactions_kcal_mol": [
    {
      "product": "CNC/C(F)=C\\S",
      "reaction_energy": 4,
      "barrier": 53,
      "error": 2
    },
    {
      "product": "CN/C=C(\\F)CS",
      "reaction_energy": 0,
      "barrier": 58,
      "error": 1
    },
    {
      "product": "CNCC(=S)CF",
      "reaction_energy": 3,
      "barrier": 69,
      "error": 1
    },
    {
      "product": "CNCC1=CS1.F",
      "reaction_energy": 44,
      "barrier": 73,
      "error": 1,
      "type": "loss of hydrogen fluoride"
    }
  ]
}